[1,5] shift of a group, calculated (gas phase, no zero-point energy; closed-shell steps only; ±3 kJ/mol)

(barrier, reaction energy; kJ/mol)
- C=C(F)/C(O)=N\C(O)SC → CSC/C(F)=C(O)/N=C\O: 209, -6
- C=C=N/C(C)=C(/C)C[SiH3] → C=C([SiH3])/N=C(/C)C(=C)C: 128, -11
- CCC1(C)C=CC(C)=C1OC → CCC1(OC)C(C)=CC=C1C: 189, -4
- CC1=NN=C(O)C1C → CC1(C)C=C(O)N=N1: 216, 46
- CC/C(N=O)=C(\C)NC → CC/C(=N/OC)C(C)=N: 268, -13
- CC1=C2PCOC1=CCC2F → CC1=C2OCPC1=CCC2F: 175, 7